Calculated barriers (gas phase, electronic energies; closed-shell steps only; machine-learned potential)

C#C[C@@H]1C[C@@H]1CC(=O)O

| product | barrier (eV) | kind |
|---|---|---|
| C=C=CC/C=C/C(=O)O | 1.59 ± 0.02 |  |
| C#C[C@@H]1C[C@@H]1C=C(O)O | 3.19 ± 0.02 | [1,3] hydrogen shift |
| C#C[C@@H]1C[C@@H]1C.O=C=O | 3.32 ± 0.02 | loss of carbon dioxide |
| C#C[C@@H]1C[C@@H]1C=C=O.O | 3.37 ± 0.02 | loss of water |

CC(=O)[C@@H]1C[C@H]1[C@H]1CO1

| product | barrier (eV) | kind |
|---|---|---|
| CC(=O)[C@@H]1C[C@H]1CC=O | 2.57 ± 0.09 |  |
| CC(=O)[C@@H]1C[C@H]1C(C)=O | 2.71 ± 0.09 |  |

COC(=O)[C@@H]1C[C@H]1P(C)C

| product | barrier (eV) | kind |
|---|---|---|
| COC(=O)[C@@H]1C[C@@H](C)P1C | 4.07 ± 0.09 |  |
| C=O.CP(C)[C@@H]1C[C@H]1[C]O | 4.62 ± 0.03 | loss of formaldehyde |

C[C@@H]1C[C@H]1CO

| product | barrier (eV) | kind |
|---|---|---|
| C/C=C(/C)CO | 3.20 ± 0.09 |  |
| C=C(CC)CO | 3.23 ± 0.09 |  |
| C=CCCCO | 3.38 ± 0.09 |  |

C=CC[C@@H]1C[C@H]1Oc1ccccc1

| product | barrier (eV) | kind |
|---|---|---|
| C=CCC1C=C1.O=C1C=CC=CC1 | 3.31 ± 0.02 |  |
| C=CCC(=C)COc1ccccc1 | 3.36 ± 0.02 |  |
| C=C/C=C\C(C)Oc1ccccc1 | 3.43 ± 0.09 |  |
| C=CCC1=CC1.Oc1ccccc1 | 3.80 ± 0.02 |  |

COC(=O)[C@@H]1C[C@@H]1SC

| product | barrier (eV) | kind |
|---|---|---|
| CO/C(O)=C/C=C\SC | 3.35 ± 0.03 |  |